Isomers by computed energy, kcal/mol (gas phase, no zero-point energy; best shapes found; from a machine-learned potential, ±0.7 kcal/mol)

CC(C)/C=N/Cc1cccs1  0.0
CC(C)C(=N)/C=C1\CC=CS1  7.0
CC(C)[C@H]1N[C@@H]1c1cccs1  9.0

---

NC(CS)CCl  0.0
NCC(S)CCl  0.4
NCCC(S)Cl  3.1
[NH3+]C[C-](S)CCl  50.2

---

N#CCCC=O  0.0
C=COCC#N  22.4
C=C=NOC=C  78.0

---

CC(C)=CNC=S  0.0
C=C(C)C(N)C=S  16.8
C=C(C)[C@H]1N[C@H]1S  28.1

---

CC(C)CC=C(N)N  0.0
CC(C)C/C=C(\[NH-])[NH3+]  43.0
CC(C)C/C=C(/[NH-])[NH3+]  44.6
CC(C)C/[C-]=C(\N)[NH3+]  72.9

---

NC(/C=C\CO)C(F)F  0.0
OCC[C@H]1N[C@H](F)[C@@H]1F  11.2
OCC[C@H]1N[C@@H]1C(F)F  11.7
OCC/C=[NH+]\[CH-]C(F)F  30.5

---

C=C(C)C(C(N)=O)=C(C)C  0.0
CC(C)=C1C(=N)OCC1C  3.8
C=C(C)[C@H]1C(=N)OC[C@@H]1C  6.7
C=C(C)C1=C(N)OCC1C  12.1
C=C(C)[C@]12C[C@H]1CO[C@@H]2N  25.0

---

C=C/C(=C(\N)NC)C(O)Br  0.0
C/C=C(\C(=N)CN)C(O)Br  0.6
C/C=C(/[C@H](O)Br)[C@@]1(N)CN1  11.2
C=[NH+][C-](N)/C(=C\C)C(O)Br  28.4
C/C=C(/[C@H](O)Br)[C@@]1([NH3+])[CH-]N1  73.7

---

CCN(C)C(=O)CCC=S  0.0
CCN(C)C(=O)C/C=C/S  2.9
CCN(C)[C@H]1C=C[C@H](S)O1  22.5

---

COC(=O)C(N)/C=C\C(C)=O  0.0
COC(=O)[C@H]1N[C@@H]1CC(C)=O  5.7
CO/C([O-])=C/[NH+]=C/CC(C)=O  16.3